Loss of ethanol: 5 computed examples (gas phase, no zero-point energy; products apart; closed-shell steps only; from a machine-learned potential, ±0.6 kcal/mol)

barrier, reaction energy in kcal/mol
CCOC1(NC)CN1>>CCO.CNC1=NC1  54  19
CCO[C@H](N)[C@H](C)OC>>CCO.COC(C)C=N  54  17
CCOCC(C)F>>C=C(C)F.CCO  78  15
[BH3-][SH+]CCCO>>CCO.[BH3-][S+]=C  90  27
CCON1CCC(C)(O)OC1>>CC1(O)CCN=CO1.CCO  62  -27